Dissociation, calculated reaction energy (gas phase, electronic energies; products in contact)

(reaction energy; kcal/mol)
CCCP(OC)C(Br)NC → CCC/P(=C\NC)=[O+]/C.[Br-]: 7.3 ± 0.7
CCCP(OC)C(Br)NC → CCC/P(=C\NC)=[O+]\C.[Br-]: 9.4 ± 0.8
CCCP(OC)C(Br)NC → CCC/P(=C/NC)=[O+]\C.[Br-]: 10.5 ± 0.7
CSC(C)OC1=C(C)C1 → C/C=[S+]/C.CC1=C([O-])C1: 53.0 ± 2.1